Computed reactions, easiest found (gas phase, electronic energies; products apart; closed-shell steps only; from a machine-learned potential, ±0.7 kcal/mol)

# C#C[C@]1(O)ONB[C@H]1F
  C#CC(=O)C(F)BNO   barrier 45 kcal/mol   reaction energy -3 kcal/mol
  C=C1O[C@]12ONB[C@H]2F   barrier 75 kcal/mol   reaction energy 4 kcal/mol
  C=C1[C@@]2(F)BNO[C@@]12O   barrier 98 kcal/mol   reaction energy 5 kcal/mol

# C=C(F)C(O)(Cl)OCCCO
  C=C(F)C(=O)OCCCO.Cl   barrier 23 kcal/mol   reaction energy -6 kcal/mol  (loss of hydrogen chloride)
  C=CCOC(O)(Cl)C(=C)F.O   barrier 75 kcal/mol   reaction energy 14 kcal/mol  (loss of water)
  C=C(F)C(O)(Cl)OCC.C=O   barrier 97 kcal/mol   reaction energy 19 kcal/mol  (loss of formaldehyde)